Computed reactions and their energies (gas phase, no zero-point energy; reactants and products apart; closed-shell steps only; from a machine-learned potential, ±0.7 kcal/mol)

Start: C#CC(C)(C=C)CS

| product | reaction energy (kcal/mol) | kind |
|---|---|---|
| C=C=C(C)C=C.C=S | +21.6 |  |
| C=CC1=C(C)CSC1 | -38.7 |  |
| C=CC1(C)CSC1=C | -18.7 |  |
| C#C.C=C=C(C)CS | +36.1 | loss of acetylene |

Start: COC(=O)C(C=O)CP(C)C

| product | reaction energy (kcal/mol) | kind |
|---|---|---|
| COC(=O)/C(=C\O)CP(C)C | -5.4 | [1,3] hydrogen shift |
| COC(=O)[C@H]1CP(C)C[C@H]1O | -12.8 |  |
| CP(C)C[C@H]1C(=O)OC[C@H]1O | -8.9 |  |
| COC(=O)C=C=O.CP(C)C | +15.1 |  |
| CC(=O)OC(C=O)CP(C)C | -3.7 |  |

Start: CC(C)(N)C#N.CC1=CB1

| product | reaction energy (kcal/mol) | kind |
|---|---|---|
| C=C1BC1C(=N)C(C)(C)N | +15.4 | addition |
| C=C(C)BCC(C)(N)C#N | -26.5 |  |
| C[C@H]1B[C@@H]1NC(C)(C)C#N | +6.2 | addition |
| B=CC(C)NC(C)(C)C#N | +9.3 |  |